Calculated start, saddle point and product (electronic energies, gas phase; from a machine-learned potential, ±0.03 eV)

CC(C)(C#N)C1OCO1 → C=O.CC(C)(C#N)C=O (retro-[2+2] cycloaddition)

18
reactant, positions in Å
C 0.40 -1.50 -0.25
C 0.63 -0.14 0.39
C 0.26 -0.16 1.88
C 2.04 0.25 0.24
N 3.15 0.56 0.14
C -0.21 0.94 -0.29
O -1.60 0.65 -0.26
C -1.56 0.71 -1.69
O -0.16 0.95 -1.71
H -0.65 -1.76 -0.17
H 0.69 -1.49 -1.30
H 0.99 -2.26 0.26
H 0.86 -0.90 2.40
H -0.79 -0.41 1.98
H 0.44 0.82 2.34
H 0.02 1.93 0.14
H -2.13 1.55 -2.09
H -1.84 -0.23 -2.16

18
transition state, 1.76 eV above the reactant
C 0.68 -1.65 -0.17
C 0.73 -0.21 0.34
C 0.23 -0.09 1.78
C 2.11 0.31 0.27
N 3.19 0.73 0.22
C -0.08 0.71 -0.55
O -1.93 0.33 -0.30
C -1.94 0.90 -1.46
O -0.22 0.48 -1.80
H -0.36 -1.98 -0.15
H 1.04 -1.71 -1.19
H 1.28 -2.29 0.47
H 0.86 -0.68 2.44
H -0.79 -0.46 1.82
H 0.24 0.95 2.12
H -0.21 1.73 -0.16
H -1.79 1.98 -1.54
H -2.52 0.46 -2.27

18
product, -0.13 eV relative to the reactant
C 0.82 -1.34 -0.30
C 1.05 0.05 0.29
C 0.35 0.22 1.65
C 2.49 0.32 0.45
N 3.61 0.54 0.57
C 0.51 1.14 -0.64
O -2.61 -0.27 -0.08
C -2.94 -0.06 -1.22
O -0.08 0.93 -1.66
H -0.25 -1.51 -0.40
H 1.28 -1.43 -1.28
H 1.24 -2.09 0.36
H 0.75 -0.51 2.35
H -0.72 0.05 1.52
H 0.51 1.22 2.05
H 0.70 2.17 -0.29
H -2.62 0.84 -1.76
H -3.57 -0.78 -1.78

Changing bonds at start, saddle and product (Å; atoms numbered as listed): C6-O7 1.42, 1.90, 3.48; C8-O9 1.42, 1.81, 3.06